[R]CN=C=S ([1,4] hydrogen shift): computed barriers against R (gas phase, no zero-point energy; closed-shell steps only; lowest routes found; ±0.6 kcal/mol)

R = 2-thienyl: S=C=NCc1cccs1 → S[C]/N=C\c1cccs1

| R | barrier (kcal/mol) | reaction energy (kcal/mol) |
|---|---|---|
| methylsulfonyl | 75 | 43 |
| 2-thienyl | 70 | 37 |
| phenyl | 71 | 37 |
| acetyl | 72 | 39 |
| methoxycarbonyl | 73 | 39 |
| carbamoyl | 75 | 41 |